Calculated reaction energies (gas phase, no zero-point energy; reactants and products apart; machine-learned potential, ±3 kJ/mol)

reactant: CNC(C)/C([CH2:3][O:2]C=[CH2:1])=[CH:4]/C
product: CN[C@H](C)C(=[CH2:3])[C@H:4](C)[CH2:1]C=[O:2]
bonds: broken O2-C3; formed C1-C4
reaction energy: -64 kJ/mol

reactant: C=[CH:1][O:2][CH2:3]/C(C(C)NC)=[CH:4]\C
product: C=[C:1]=[O:2].CNC(C)C(=[CH2:3])[CH2:4]C
bonds: broken C1-H5, O2-C3; formed C4-H5
reaction energy: 18 kJ/mol

reactant: C=COC/C(=C\C)[CH:1]([CH3:2])[NH:3]C
product: C=COCC(=C\C)/[CH:1]=[N:3]/C.[CH4:2]
bonds: broken C1-C2, N3-H4; formed C2-H4
reaction energy: 46 kJ/mol

reactant: C/C=C(\CO[CH:2]=[CH2:1])C(C)[NH:3]C
product: C/C=C1\CO[CH2:2][CH2:1][N:3](C)C1C
bonds: broken N3-H4; formed C1-N3, C2-H4
reaction energy: -27 kJ/mol

reactant: C=[CH:1][O:2][CH2:3]/C(=C\C)C(C)NC
product: C/C=C(/C(C)NC)[CH:3]=[O:2].C=[CH2:1]
bonds: broken C1-O2, C3-H4; formed C1-H4
reaction energy: 23 kJ/mol

reactant: CC1C[C:3]1=[S:4].NN=C=[C:2]=C[NH2:1]
product: C[C@H]1C[C@@:3]1([C:2](=C=NN)C=[NH:1])[SH:4]
bonds: broken N1-H5; formed C2-C3, H5-S4
reaction energy: -190 kJ/mol

reactant: CC1C(=S)[CH2:3]1.NN=C=[C:2]=[CH:1]N
product: C[C@@H]1C(=S)[C@@H:3]1[C:2](=C=NN)[CH2:1]N
bonds: broken C3-H4; formed C1-H4, C2-C3
reaction energy: -127 kJ/mol

reactant: C/[CH:1]=C(/C=S)CC(N)[OH:2]
product: C[C@H:1]1/C(=C\[S-])C[C@@H](N)[OH+:2]1
bonds: formed C1-O2
reaction energy: 174 kJ/mol

reactant: C/[CH:1]=C(/C=S)[CH2:2][CH:3](N)[OH:4]
product: C[CH2:1]C(C=S)=[CH2:2].N[CH:3]=[O:4]
bonds: broken C2-C3, O4-H5; formed C1-H5
reaction energy: 7 kJ/mol

reactant: C/C=C(/C=S)C[CH:1]([NH2:2])[OH:3]
product: C/C=C(/C=S)C[CH:1]=[NH:2].[OH2:3]
bonds: broken C1-O3, N2-H4; formed O3-H4
reaction energy: 68 kJ/mol

reactant: C/[CH:1]=C(/C=S)[CH2:2][CH:3](O)[NH2:4]
product: C[CH2:1]C(C=S)=[CH2:2].O[CH:3]=[NH:4]
bonds: broken C2-C3, N4-H5; formed C1-H5
reaction energy: 52 kJ/mol

reactant: CCC(N=[C:2]=C=CO)=[CH2:1]
product: CCC1=N[C:2](=C=CO)[CH2:1]1
bonds: formed C1-C2
reaction energy: 6 kJ/mol

reactant: CCC(N=C=[C:2]=CO)=[CH2:1]
product: CCC1=N[C]/[C:2](=C\O)[CH2:1]1
bonds: formed C1-C2
reaction energy: 41 kJ/mol

reactant: C=[C:1]([CH2:2]C)[N:3]=C=[C:4]=CO
product: C=[C:1]=[CH:2]C.O/C=[CH:4]/C#[N:3]
bonds: broken C1-N3, C2-H5; formed C4-H5
reaction energy: -9 kJ/mol

reactant: CCC(N=C=C=[CH:2]O)=[CH2:1]
product: CCC1=NC#C[CH:2](O)[CH2:1]1
bonds: formed C1-C2
reaction energy: 107 kJ/mol

reactant: CC[C:2](N=[C:3]=C=[CH:4]O)=[CH2:1]
product: CC[C:2]1([CH3:1])N=[C:3]1C#[C:4]O
bonds: broken C4-H5; formed C1-H5, C2-C3
reaction energy: 87 kJ/mol

reactant: CCC(N=C=C=[CH:2]O)=[CH2:1]
product: CC/C(=N/C#C[C:2]O)[CH3:1]
bonds: broken C2-H3; formed C1-H3
reaction energy: 124 kJ/mol